Calculated barriers for different R in [R]C(C)=O with cyclopentadiene (addition) (gas phase, electronic energies; relative to separate molecules; lowest routes found; ±1.7 kJ/mol)

R = trimethylsilyl: C1=CCC=C1.CC(=O)[Si](C)(C)C → CC(O)(C1C=CC=C1)[Si](C)(C)C

barrier relative to R = H, reaction energy (kJ/mol)
- formyl  -15  -71
- trimethylsilyl  0  -50
- H  0  -58
- ethyl  17  -37
- methoxy  42  11
(R = H: 118 kJ/mol)